[4+2] cycloaddition: 15 computed examples (gas phase, electronic energies; relative to separate molecules; from a machine-learned potential, ±0.8 kcal/mol)

(barrier; kcal/mol)
C=P.c1ccc(C2CS2)cc1>>C1=C[C@@H]2PC[C@H]1C=C2[C@H]1CS1  19
C=P.c1ccc(C2CS2)cc1>>C1=C[C@@H]2PC[C@H]1C=C2[C@@H]1CS1  19
C=P.Fc1ccc(C2CS2)cc1>>F[C@]12C=C[C@]([C@@H]3CS3)(C=C1)PC2  19
C=CCC1CS1.c1ccoc1>>C1=C[C@@H]2O[C@H]1C[C@@H]2C[C@@H]1CS1  26
C1=CCC=C1.N#CCC1CS1>>C1=C[C@H]2C[C@@H]1C(C[C@H]1CS1)=N2  27
C=CC(=C)C.N#CCC1CS1>>CC1=CCN=C(CC2CS2)C1  30
N=CN=C(O)O.O[C@@H]1C=C[C@H]1S>>O[C@H]1[C@H](S)[C@@H]2[C@H]1NC=NC2(O)O  30
C1=CCC=C1.c1cc(C2CS2)ccn1>>C1=C[C@@H]2[C@H](C1)[C@H]1C=N[C@@H]2C=C1[C@H]1CS1  31
C=C/C=C/OC.O=C(O)CC1CS1>>CO[C@@H]1C=CC[C@@](O)(C[C@H]2CS2)O1  31
O=C1SNC1F.S=C=C1C=CO1>>F[C@@H]1NS[C@]12OC(=S)C1=C[C@@H]2O1  31
C#CC1CS1.c1ccncc1>>C1=C[C@@H]2C=N[C@H]1C=C2[C@@H]1CS1  32
C=CC(=C)C.Clc1ccc(C2CS2)cc1>>C=C[C@@]1(C)C[C@@H]2C=C(Cl)[C@H]1C=C2[C@H]1CS1  36
C#C/C=C/CO.C=C(O)NCl>>OC[C@@H]1C=C=C[C@@](O)(NCl)C1  37
C=C(C)C1CS1.Nc1ccccc1>>C[C@@]1([C@H]2CS2)C[C@@H]2C=C[C@H]1C=C2N  39
Nc1ccccc1.c1csc(C2CS2)c1>>N[C@]12C=C[C@H](C=C1)[C@@H]1C=CS[C@@]12[C@H]1CS1  45